Computed reactions, easiest found (gas phase, electronic energies; reactants and products apart; closed-shell steps only; from a machine-learned potential)

# CP(C)CC(=O)/C=C(/[O-])CC=O

| product | barrier (kcal/mol) | reaction energy (kcal/mol) |
|---|---|---|
| C=C([O-])C(C=O)C(=O)CP(C)C | 43 ± 1 | +20 ± 1 |
| [CH2-]P(C)CC(=O)CC(=O)CC=O | 46 ± 1 | +42 ± 1 |
| C=C([O-])C(C(=O)CC=O)P(C)C | 57 ± 1 | +21 ± 1 |
| CP(C)CC(=O)CC(=O)/C=C/[O-] | 59 ± 1 | +2 ± 1 |
| CP(C)/C=C(\[O-])CC(=O)CC=O | 67 ± 1 | +15 ± 1 |

* * *

# C=NCCC1COCC1(F)F

| product | barrier (kcal/mol) | reaction energy (kcal/mol) |
|---|---|---|
| C=C1COCC1(F)F.C=NC | 60 ± 1 | +30 ± 1 |
| C=NCCC1COC=C1F.F | 75 ± 1 | +24 ± 1 |
| C=NCCC(=C)C(F)(F)CO | 83 ± 1 | +9 ± 1 |
| C=NCCC(C)C(F)(F)C=O | 89 ± 2 | +2 ± 1 |
| FC1(F)COCC12CCNC2 | 95 ± 1 | -12 ± 1 |

* * *

# C=COC(O)(O)C(=C)C

| product | barrier (kcal/mol) | reaction energy (kcal/mol) |
|---|---|---|
| C=C(C)C(=O)O.CC=O | 25 ± 1 | -14 ± 1 |
| CC(CCC=O)=C(O)O | 30 ± 1 | -9 ± 1 |
| C=C(C)C(=O)O.C=CO | 33 ± 1 | -5 ± 1 |
| C=COC(=O)C(=C)C.O | 39 ± 1 | -4 ± 1 |
| C=C=O.CC(C)=C(O)O | 46 ± 1 | +12 ± 1 |
| C=C1CC(C)OC1(O)O | 50 ± 2 | -19 ± 1 |

* * *

# N[C@@H](F)[C@H]1CC=C=NC1=O

| product | barrier (kcal/mol) | reaction energy (kcal/mol) |
|---|---|---|
| F.N=CC1CC=C=NC1=O | 44 ± 1 | +19 ± 1 |
| OC1=NC2=CC[C@@H]1[C@H](F)N2 | 90 ± 1 | +21 ± 1 |
| N=CF.O=C1CCC=C=N1 | 103 ± 1 | +21 ± 1 |

* * *

# CC1=CCN=C(Br)C1=O

| product | barrier (kcal/mol) | reaction energy (kcal/mol) |
|---|---|---|
| CC1=C([O-])C(Br)=[N+]=CC1 | 45 ± 1 | +36 ± 2 |
| Cc1cc[nH+]c(Br)c1[O-] | 48 ± 1 | -3 ± 1 |
| C[C@@]12O[C@]13C(Br)=NC[C@H]23 | 85 ± 1 | +72 ± 1 |
| Cc1ccnc(Br)c1O | 88 ± 1 | -21 ± 1 |
| C=C1C(=O)[C@@H](Br)N2C[C@@H]12 | 100 ± 1 | +27 ± 1 |

* * *

# C=CC#CP.OC1CC=C1F

| product | barrier (kcal/mol) | reaction energy (kcal/mol) |
|---|---|---|
| C=CC(=C=P)[C@@H]1C[C@H](O)[C@H]1F | 27 ± 1 | -36 ± 1 |
| C=CC(=C=P)[C@@H]1C[C@@H](O)[C@H]1F | 28 ± 1 | -35 ± 1 |
| O[C@@H]1C[C@H]2CC=C=C(P)[C@]21F | 29 ± 1 | -24 ± 1 |
| O[C@@H]1C[C@H]2C(P)=C=CC[C@@]12F | 29 ± 1 | -24 ± 1 |
| C[C@@H](C#CP)[C@@]1(F)C=C[C@@H]1O | 39 ± 1 | -27 ± 1 |
| FC1=CCC1OCC=C=CP | 54 ± 1 | -11 ± 1 |

* * *

# CC(=O)[SiH3].CCC(Cl)=C=O

| product | barrier (kcal/mol) | reaction energy (kcal/mol) |
|---|---|---|
| C/C=C(\Cl)C(=O)C(C)(O)[SiH3] | 31 ± 1 | -29 ± 1 |
| C=C([SiH3])OC(=O)C(Cl)CC | 35 ± 1 | -37 ± 1 |

* * *

# CC#CC(C)(Cl)CF

| product | barrier (kcal/mol) | reaction energy (kcal/mol) |
|---|---|---|
| CC(Cl)=C=C(C)CF | 51 ± 1 | 0 ± 1 |
| C=C(C#CC)CF.Cl | 53 ± 1 | +16 ± 1 |
| CC#C/C(C)=C\F.Cl | 54 ± 1 | +14 ± 1 |
| CC#C/C(C)=C/F.Cl | 54 ± 1 | +14 ± 1 |
| C=C=C=C(C)CF.Cl | 55 ± 1 | +27 ± 1 |
| CC1=C(Cl)C1(C)CF | 62 ± 2 | +18 ± 1 |
| CC#CC(CF)CCl | 73 ± 1 | +1 ± 1 |